Calculated reactions (gas phase, electronic energies; relative to separate molecules)

reaction, barrier (kJ/mol)
CC#CC(C)=N.S>>CC#CC(C)(N)S  104 ± 2
CC#CC(C)=N.S>>CC=C=C(C)NS  207 ± 9
CC#CC(C)=N.S>>CC(=N)/C=C(\C)S  222 ± 2